Substituent effects on [R]C=C=C with ethanol (addition), calculated (gas phase, no zero-point energy; relative to separate molecules; lowest routes found; from a machine-learned potential, ±0.4 kcal/mol)

R = tert-butyl: C=C=CC(C)(C)C.CCO → C=C(CC(C)(C)C)OCC

barrier relative to R = H, reaction energy (kcal/mol)
R = 2-oxopropyl, 3.6, -35.1
R = 2-hydroxyethyl, 2.6, -34.1
R = hydroxymethyl, -0.5, -33.4
R = tert-butyl, 5.1, -33.4
R = acetyl, -12.6, -31.5
R = allyl, 4.1, -34.6
R = dihydroxyboryl, -4.2, -32.3
R = ethyl, 2.5, -34.3
R = H, 0.0, -36.2
R = oxiranyl, -1.1, -34.2
R = carboxy, -12.2, -33.0
R = acetoxy, 1.7, -36.7
R = dimethylphosphino, -1.9, -32.6
R = aminomethyl, 1.2, -34.8
(R = H: 47.9 kcal/mol)